Calculated reactions (gas phase, no zero-point energy; products apart; from a machine-learned potential, ±2 kJ/mol)

C1=C[CH:2]([SH:3])[O:4]C(=[O:1])C1>>C(=C/[CH:2]=[S:3])/CC([OH:1])=[O:4]
broken C2–O4, S3–H5; formed O1–H5
barrier 170 kJ/mol; ΔE +9 kJ/mol

O=C1O[CH:2]([SH:3])C=C[CH2:1]1>>O=c1o[cH:2]cc[cH:1]1.[SH2:3]
broken C1–H4, C2–S3; formed S3–H4
barrier 181 kJ/mol; ΔE +31 kJ/mol

O=[C:1]1[CH2:2]C=C[CH:3](S)[O:4]1>>O=[C:1]=[O:4].S/[CH:3]=C\C=[CH2:2]
broken C1–C2, C3–O4
barrier 198 kJ/mol; ΔE -9 kJ/mol

O=C1C[CH:1]=[CH:2]C([SH:3])O1>>O=C1C[CH2:1][C@@H:2]2[C@H](O1)[S:3]2
broken S3–H4; formed C1–H4, C2–S3
barrier 240 kJ/mol; ΔE -12 kJ/mol

SC1C=C[CH2:2]C(=[O:1])O1>>SC1C=C[CH:2]=C([OH:1])O1
broken C2–H3; formed O1–H3
barrier 280 kJ/mol; ΔE +55 kJ/mol

O=[C:1]1CC=C[CH:2](S)[O:3]1>>O=[CH:1]C/C=C\[C:2](S)=[O:3]
broken C1–O3, C2–H4; formed C1–H4
barrier 290 kJ/mol; ΔE +40 kJ/mol